Isomers, calculated energies in kcal/mol (gas phase, electronic energies; best shapes found; ±0.6 kcal/mol)

isomer,energy
N/N=C(\CO)CP,0.0
N=NC(CO)CP,7.7
NN/C(=C\P)CO,8.6

isomer,energy
C=N/N=C/C1=C(N)C1=C,0.0
C=C1C(N)=C=C=NN1C,18.2
C#CC(N)=C=C/N=N\C,20.1
C=C=C(N)C#C/N=N\C,20.2

isomer,energy
O=C=C1CCSSC1=O,0.0
O=C=CCC1SSC1=O,12.1
O=C=C(CC=S)C(O)=S,17.3
O=C=C1CC(SS)C1=O,21.0
O=C=C1C[C@H]2SS[C@@]12O,39.1
O=C1SSC1CC#CO,42.1
O=C1SSC2CC1=C2O,43.8

isomer,energy
C/C(=C1\PS1)C1CC1,0.0
C=C(C(P)=S)C1CC1,12.2
C=C(C(=P)S)C1CC1,12.4

isomer,energy
CCOC1(CC)C=C(N)CC1,0.0
CCCCC(O)(C#CN)CC,30.1
CCOC(C#CN)(CC)CC,36.4
CCO[C@]1(CC)[C@H](C)[C@H]1[C]N,56.8

isomer,energy
O=C1CC(=O)C(=O)C(=S)O1,0.0
O=C=CC(=O)C(=O)C(=O)S,3.0
O=C=CC(=O)C(=O)C(O)=S,3.4
O=C1C=C(O)OC(=S)C1=O,6.1
O=C(O)/C=C1/OC(=S)C1=O,8.6
O=C1C(=S)OC(O)=C=C1O,47.1